Calculated start, saddle point and product (electronic energies, gas phase; ±3 kJ/mol)

C=CNNC/C=C/C → C/C=C/C=N.CC=N

20
reactant, positions in Å
C 2.76 2.59 -1.12
C 2.37 1.34 -0.90
N 2.23 0.73 0.35
N 1.18 -0.20 0.55
C -0.13 0.27 0.09
C -1.08 -0.89 -0.01
C -2.15 -1.04 0.76
C -3.11 -2.19 0.67
H 2.94 2.93 -2.13
H 2.93 3.29 -0.31
H 2.19 0.65 -1.72
H 2.28 1.37 1.13
H 1.44 -1.05 0.07
H -0.06 0.77 -0.88
H -0.50 1.00 0.81
H -0.85 -1.64 -0.76
H -2.36 -0.29 1.51
H -2.81 -2.89 -0.11
H -4.12 -1.84 0.45
H -3.16 -2.73 1.61

20
transition state, 164 kJ/mol above the reactant
C 1.45 1.77 -0.97
C 2.33 0.70 -0.97
N 3.00 0.32 0.12
N 1.53 -0.36 1.31
C 0.31 0.17 0.96
C -0.72 -0.72 0.35
C -2.03 -0.50 0.40
C -3.06 -1.37 -0.23
H 0.87 2.01 -1.85
H 1.58 2.56 -0.24
H 2.28 -0.02 -1.78
H 3.08 1.09 0.78
H 1.66 -1.27 0.88
H 0.55 0.97 0.04
H -0.08 0.85 1.71
H -0.34 -1.59 -0.18
H -2.39 0.38 0.93
H -2.61 -2.27 -0.66
H -3.58 -0.84 -1.03
H -3.82 -1.68 0.49

20
product, -88 kJ/mol relative to the reactant
C 1.05 1.79 -1.23
C 1.63 0.42 -1.42
N 2.57 -0.10 -0.75
N 1.43 0.10 2.22
C 0.20 0.16 1.87
C -0.48 -0.76 0.97
C -1.76 -0.59 0.61
C -2.51 -1.48 -0.32
H 1.19 2.38 -2.14
H 1.52 2.31 -0.40
H 1.18 -0.19 -2.20
H 2.91 0.55 -0.05
H 1.87 -0.70 1.78
H -0.02 1.72 -1.05
H -0.40 0.98 2.27
H 0.09 -1.59 0.57
H -2.30 0.26 1.03
H -1.89 -2.29 -0.68
H -2.87 -0.91 -1.18
H -3.39 -1.90 0.17

Bond lengths, start to saddle to product (Å; atoms in order): N3-N4 1.42, 2.02, 3.20; C5-H14 1.10, 1.23, 3.32; C1-H14 3.37, 1.58, 1.09